Calculated reaction energies (electronic energies, gas phase; reactants and products apart; from a machine-learned potential)

reaction, reaction energy (kJ/mol)
COc1ccc(C2=CC2)cc1.O=[O+][O-]>>COc1ccc([C@]23C[C@H]2OOO3)cc1,-301 ± 2
FCC1=CC1.O=[O+][O-]>>FC[C@]12C[C@H]1OOO2,-318 ± 5
O=C(O)C1=CC1.O=[O+][O-]>>O=C(O)[C@]12C[C@H]1OOO2,-320 ± 2
O=C(O)C1=CC1.O=[O+][O-]>>O=C(O)C1=CC1OOO,-202 ± 2
FC(F)(F)OC1=CC1.O=COO>>FC(F)(F)O[C@]12C[C@H]1O2.O=CO,-199 ± 4
FC(F)(F)OC1=CC1.O=COO>>OO[C@H](O)[C@@H]1C=C1OC(F)(F)F,-20 ± 4
FC(F)(F)OC1=CC1.O=COO>>OOCOC1(OC(F)(F)F)C=C1,-14 ± 4
FC(F)(F)OC1=CC1.O=COO>>OOC(O)C1=C(OC(F)(F)F)C1,-15 ± 4
C1=CC1.O=COO>>C1[C@H]2O[C@@H]12.O=CO,-204 ± 1
C1=CC1.O=COO>>C=CC=O.O=CO,-445 ± 1
C1=CC1.O=COO>>O=COOC1CC1,-180 ± 1
C1=CC1.O=COO>>OO[C@H]1O[C@@H]2C[C@H]12,-65 ± 1
FC(F)C1=CC1.O=COO>>FC(F)[C@]12C[C@H]1O2.O=CO,-209 ± 3
FC(F)C1=CC1.O=COO>>OOCOC1C=C1C(F)F,+20 ± 3
CCC1=CC1.Oc1ccccc1>>CC[C@]12C[C@H]1[C@@]1(O)C=C[C@@H]2C=C1,-68 ± 2
CCC1=CC1.Oc1ccccc1>>CC[C@H]1C[C@@H]1[C@H]1C=CC=CC1=O,-124 ± 2
CCC1=CC1.Oc1ccccc1>>CCC1(Oc2ccccc2)CC1,-167 ± 2
CCC1=CC1.Oc1ccccc1>>CCC1=C[C@H]1[C@H]1C=C(O)C=CC1,+39 ± 2
CCC1=CC1.Oc1ccccc1>>CCC1=C[C@H]1[C@@H]1C=CC=C(O)C1,+32 ± 2
NCC1=CC1.Oc1ccccc1>>NC[C@]12C[C@H]1[C@@H]1C=C[C@H]2C(O)=C1,-82 ± 4
NCC1=CC1.Oc1ccccc1>>NCC1(Oc2ccccc2)CC1,-166 ± 4